Calculated barriers (gas phase, electronic energies; relative to separate molecules; closed-shell steps only)

C/C(=C(\F)CO)C(C)(C)C

| product | barrier (kcal/mol) | kind |
|---|---|---|
| CC(=C=CO)C(C)(C)C.F | 68.4 ± 0.7 | loss of hydrogen fluoride |
| C[C@H](C(C)(C)C)[C@@]1(F)CO1 | 70.8 ± 0.7 |  |
| C.CC(C)=C(C)/C(F)=C/O | 79.2 ± 0.7 | loss of methane |
| C=C(F)C(=C)C(C)(C)C.O | 79.9 ± 0.7 | loss of water |
| C.CC(C)=C(C)/C(F)=C\O | 85.3 ± 0.7 | loss of methane |

* * *

C[C@H]1N=C[C@@](C)(F)C1=O

| product | barrier (kcal/mol) | kind |
|---|---|---|
| C[C@H]1N=C[C@]2(C)O[C@]12F | 61.9 ± 2.1 |  |
| C/C(F)=C/N=C(/C)C=O | 67.7 ± 2.1 |  |
| CC1=C(O)C(C)(F)C=N1 | 76.6 ± 0.6 |  |
| C=C/N=C\C(C)(F)C=O | 80.7 ± 0.6 |  |
| C.CC1=NC=C(F)C1=O | 81.2 ± 0.7 | loss of methane |
| [C-]#[N+][C@H](C)C(=O)[C@H](C)F | 81.7 ± 0.7 |  |
| CC1=C=NC(C)C1=O.F | 93.6 ± 2.1 | loss of hydrogen fluoride |

* * *

N#CCC(CCc1ccccc1)C(=O)O

| product | barrier (kcal/mol) | kind |
|---|---|---|
| N=C1CC(CCc2ccccc2)C(=O)O1 | 63.7 ± 1.1 |  |

* * *

O=C(O)CC(C(=O)O)c1ccc(Cl)cc1

| product | barrier (kcal/mol) | kind |
|---|---|---|
| O=C(O)C/C=C1/C=CC(Cl)=CC1.O=C=O | 61.8 ± 1.1 | loss of carbon dioxide |

* * *

CS(=O)CC(C(=O)O)[N+](=O)[O-]

| product | barrier (kcal/mol) | kind |
|---|---|---|
| CS(=O)C/C=[N+](\[O-])O.O=C=O | 28.8 ± 0.8 | loss of carbon dioxide |
| CS(=O)/C=C/C(=O)O.O=NO | 45.7 ± 0.8 |  |
| C=CC(=O)O.C[S+]=O.O=N[O-] | 49.7 ± 2.1 |  |
| CS(=O)/C=C\C(=O)O.O=NO | 50.5 ± 0.8 |  |
| CS(=O)(=O)CC(N=O)C(=O)O | 57.7 ± 1.0 | [1,4] shift of a group |
| O=C(O)C1CS(=O)CON1O | 59.4 ± 2.1 |  |
| CS(=O)C/C(C(=O)O)=[N+](\[O-])O | 59.8 ± 0.9 | [1,3] hydrogen shift |
| CS(=O)CC(ON=O)C(=O)O | 65.7 ± 0.8 | [1,2] shift of a group |

* * *

CC1NC[SiH2]1.ClC1NCN1

| product | barrier (kcal/mol) | kind |
|---|---|---|
| C1=NCN1.CC1[NH2+]C[SiH2]1.[Cl-] | -4.4 ± 0.7 | loss of chloride |

* * *

C=NOC(=C)CC#CCC=O

| product | barrier (kcal/mol) | kind |
|---|---|---|
| C#N.CC(=O)CC#CCC=O | 25.1 ± 0.8 | loss of hydrogen cyanide |
| C=NOC1(C)CC1=C=CC=O | 49.0 ± 0.8 |  |
| O=CCC#C/C=C1/CCNO1 | 65.1 ± 2.2 |  |
| C#CCC#CCC=O.CN=O | 76.9 ± 0.8 |  |

* * *

C=CC(S)NC.N#CN=C1C=C1

| product | barrier (kcal/mol) | kind |
|---|---|---|
| CN[C@H](S)[C@H]1CN=C=NC12C=C2 | 33.1 ± 0.8 | [4+2] cycloaddition |

* * *

C=NC(=CC)N=C

| product | barrier (kcal/mol) | kind |
|---|---|---|
| C=C/C(N=C)=N\C | 36.0 ± 0.5 | [1,5] hydrogen shift |
| C=NC1=NCC1C | 36.2 ± 0.5 | ring closure (ring of 4) |
| [CH]/N=C(/CC)N=C | 57.4 ± 0.5 | [1,4] hydrogen shift |
| C=NC1=NCCC1 | 69.0 ± 0.6 |  |
| C/C=C1/N=CCN1 | 86.3 ± 0.5 |  |

* * *

COC(CP(C)C)C(=O)O

| product | barrier (kcal/mol) | kind |
|---|---|---|
| C=O.CP(C)CC=C(O)O | 68.0 ± 0.7 | loss of formaldehyde |
| C.COC1CP(C)OC1=O | 73.5 ± 0.7 | loss of methane |
| COC(CP(C)C)=C(O)O | 78.4 ± 0.7 | [1,3] hydrogen shift |
| COCCP(C)C.O=C=O | 79.2 ± 0.7 | loss of carbon dioxide |
| COC(=C=O)CP(C)C.O | 83.2 ± 0.7 | loss of water |
| C=PC.COC(C)C(=O)O | 97.5 ± 0.7 |  |

* * *

CC(C)CC1CON1

| product | barrier (kcal/mol) | kind |
|---|---|---|
| C=O.CC(C)CC=N | 37.6 ± 2.1 | retro-[2+2] cycloaddition |
| CC(C)CC(=N)CO | 88.9 ± 0.6 |  |

* * *

CC(C(=O)O)S(C)=O

| product | barrier (kcal/mol) | kind |
|---|---|---|
| C[CH-][S+](C)O.O=C=O | 35.2 ± 0.6 | loss of carbon dioxide |
| C/C(=C(\[O-])O)[S+](C)O | 48.3 ± 0.6 | [1,3] hydrogen shift |
| C/C(=C(/[O-])O)[S+](C)O | 48.3 ± 0.6 | [1,3] hydrogen shift |
| [CH2-][S+](O)C(C)C(=O)O | 54.3 ± 0.6 | [1,3] hydrogen shift |